C=CC1CCC1 with 10 partners: lowest computed barriers found (electronic energies, gas phase; relative to separate molecules; closed-shell steps only; machine-learned potential)

- diazomethane → C1CC(C2CCN=N2)C1 (barrier 61 ± 3 kJ/mol, reaction energy -161 ± 3 kJ/mol)
- cyclopentadiene → C1=C[C@H]2C[C@@H]1C[C@H]2C1CCC1 (barrier 75 ± 2 kJ/mol, reaction energy -117 ± 2 kJ/mol)
- 2-methoxybutadiene → COC1=CCCC(C2CCC2)C1 (barrier 108 ± 2 kJ/mol, reaction energy -187 ± 2 kJ/mol)
- vinyl alcohol → CC(CC=O)C1CCC1 (barrier 110 ± 2 kJ/mol, reaction energy -141 ± 2 kJ/mol)
- acetic acid → CC(=O)OC(C)C1CCC1 (barrier 133 ± 2 kJ/mol, reaction energy -79 ± 2 kJ/mol)
- pyrrole → C1=C[C@H]2N[C@@H]1C[C@@H]2C1CCC1 (barrier 138 ± 3 kJ/mol, reaction energy -22 ± 3 kJ/mol)
- N,N-dimethylvinylamine → CN(C)CCCC=C1CCC1 (barrier 156 ± 3 kJ/mol, reaction energy -79 ± 3 kJ/mol)
- dimethylamine → CC(C1CCC1)N(C)C (barrier 192 ± 3 kJ/mol, reaction energy -87 ± 3 kJ/mol)
- ethanol → CCOC(C)C1CCC1 (barrier 210 ± 2 kJ/mol, reaction energy -80 ± 2 kJ/mol)
- hydrazine → NNCCC1CCC1 (barrier 225 ± 2 kJ/mol, reaction energy -78 ± 2 kJ/mol)